Calculated barriers (gas phase, no zero-point energy; ±0.6 kcal/mol)

Start: N=CN1N=CCPC1N
* N=CPC/C=N\N=C\N, barrier 27 kcal/mol
* N=CN/N=C\C/P=C/N, barrier 63 kcal/mol
* N=C/N=N/CCPC=N, barrier 70 kcal/mol
* N=CN1N[C]CPC1N, barrier 89 kcal/mol  ([1,2] hydrogen shift)